Isomers, calculated energies in kJ/mol (electronic energies, gas phase; best shapes found; ±3 kJ/mol)

| isomer | energy |
|---|---|
| CC(=S)O/C(CCN)=N/O | 0 |
| C=C(S)O/C(CCN)=N/O | 46 |
| CC(=S)OC(CCN)N=O | 48 |

| isomer | energy |
|---|---|
| CO[C@@H]1C[C@@H](N)OCN1 | 0 |
| CON[C@H]1CO[C@H](N)C1 | 148 |
| CONC(CO)CC=N | 184 |